Isomers, calculated energies in kcal/mol (gas phase, electronic energies; best shapes found; ±0.6 kcal/mol)

| isomer | energy |
|---|---|
| BO[C@@H]1OCO[C@H]1C | 0.0 |
| BOCOC(C)C=O | 7.4 |
| BOC(C=C)OCO | 14.5 |
| BO/C=C(\C)OCO | 15.0 |

| isomer | energy |
|---|---|
| F[BH-]1C=[NH+]CC(CBr)=C1 | 0.0 |
| FC1BC=C(CBr)CN1 | 25.6 |
| F[C@@H]1NC[C@@]2(CBr)CB12 | 56.2 |

| isomer | energy |
|---|---|
| C/N=C(\CC(=O)S)C(=O)F | 0.0 |
| C/N=C1\CC(=O)OC1(F)S | 0.2 |
| C/N=C(\CC(=O)O)C(F)=S | 4.4 |

| isomer | energy |
|---|---|
| OC1C=C(C2CC2)CN1 | 0.0 |
| C=CC/C(=C/C=O)CN | 1.6 |
| NC/C(=C\C=O)C1CC1 | 6.6 |

| isomer | energy |
|---|---|
| [SiH3]C1=CCCC1Cl | 0.0 |
| C=C(C)/C([SiH3])=C\Cl | 17.6 |
| C=C/C=C(/[SiH3])CCl | 18.7 |
| C=CC/C([SiH3])=C\Cl | 20.9 |
| [SiH3]/C(=C/Cl)C1CC1 | 26.8 |
| CCC1[SiH2]/C1=C/Cl | 34.7 |
| Cl[C@@H]1[SiH2][C@H]1C1CC1 | 39.6 |

| isomer | energy |
|---|---|
| CBCCCCO | 0.0 |
| CCBCCCO | 2.0 |
| BC(C)CCCO | 13.5 |